[R]C=C with nitrone ([3+2] cycloaddition): computed barriers against R (gas phase, no zero-point energy; relative to separate molecules; lowest routes found; ±3 kJ/mol)

R = acetoxy: C=COC(C)=O.C=[N+](C)[O-] → CC(=O)OC1CCN(C)O1

barrier, reaction energy (kJ/mol)
4-pyridyl: 42, -126
2-thienyl: 55, -122
acetoxy: 55, -156
2-oxopropyl: 56, -138
isopropenyl: 58, -119
propargyl: 58, -143